Isomers by computed energy, kcal/mol (electronic energies, gas phase; best shapes found; from a machine-learned potential, ±0.6 kcal/mol)

isomer,energy
S=C1ON=C(CCl)C1Cl,0.0
S=c1cc(CCl)n(Cl)o1,25.8
O=NC(Cl)(C=C=S)CCl,38.2
ClCC(/C=C1\OS1)=N\Cl,40.9

isomer,energy
CC/C=C/C(CN)=N\O,0.0
NC/C(=N/O)C1CCC1,7.8
NCC(N=O)C1CCC1,25.0